Isomers by computed energy, kcal/mol (gas phase, electronic energies; best shapes found; ±0.6 kcal/mol)

| isomer | energy |
|---|---|
| C=CC(=N)OC#N | 0 |
| C=C(C=N)OC#N | 9 |
| N#CO[C@@]12C[C@@H]1N2 | 62 |

| isomer | energy |
|---|---|
| O=C(OCS)C1CCC=N1 | 0 |
| C1O[C@]23CC[C@H](N[C@H]2S1)O3 | 6 |
| SCO[C@@]12C=N[C@@H](CC1)O2 | 23 |
| OC1CC=C(OCS)C=N1 | 24 |
| C1O[C@@]23CC[C@@H](O2)N(C3)S1 | 65 |
| CCC1N=C=C(OCS)O1 | 71 |
| SCOC1=CN2OC2CC1 | 72 |

| isomer | energy |
|---|---|
| C[C@H]1N[C@H](N)[C@@H](C)C1=S | 0 |
| CC1=C(S)[C@@H](C)N[C@@H]1N | 1 |
| C/C(C=N)=C(\S)C(C)N | 12 |
| C=C/C(S)=C(/C)C(N)N | 19 |
| C[C@H]1N[C@@H]2N[C@]2(C)[C@H]1S | 19 |

| isomer | energy |
|---|---|
| CCC1(C=O)[SiH2]CN1S | 0 |
| CCC([SiH3])(C=O)N1CS1 | 11 |
| CCC(=C=O)N(S)C[SiH3] | 13 |
| CCC12[SiH2]C[N+]1([S-])C2O | 19 |